[1,3] hydrogen shift, calculated barrier and reaction energy (electronic energies, gas phase; closed-shell steps only)

(barrier, reaction energy; kcal/mol)
CC(=O)NC(O)CP(C)C → C=C(O)NC(O)CP(C)C: 69.2 ± 0.7, 27.2 ± 0.7
C/C=N\C1CCC(=S)C1 → C/C=[NH+]\C1C=C([S-])CC1: 49.2 ± 0.6, 31.1 ± 0.6
O=[N+]([O-])CCO → [O-]/[N+](O)=C/CO: 69.5 ± 0.4, 15.7 ± 0.4
COC(=O)C(O)CS(C)(=O)=O → COC(=O)C(O)C=S(C)(=O)O: 63.7 ± 0.8, 45.2 ± 0.8
CC=C=C(N)NO → CC=C=C([NH-])[NH2+]O: 54.1 ± 0.5, 32.5 ± 0.5
C[Si](C)(C)C(O)C[N+](=O)[O-] → C[Si](C)(C)C(O)/C=[N+](\[O-])O: 67.9 ± 0.7, 12.6 ± 0.7
CS(=O)(=O)CC(O)CCl → C=S(=O)(O)CC(O)CCl: 63.5 ± 0.6, 46.4 ± 0.6
CC(=O)CCCO → C=C(O)CCCO: 70.1 ± 0.3, 11.9 ± 0.3
CCOC/C(C)=N\N → CCOCC(C)N=N: 98.4 ± 0.6, 9.8 ± 0.6
CCOC(Br)C(C)=O → CCO/C(Br)=C(\C)O: 67.8 ± 0.6, 9.8 ± 0.6
CC(=O)NC(O)CP(C)C → C/C(O)=N\C(O)CP(C)C: 48.5 ± 0.7, 15.9 ± 0.7
CP(C)C(O)CS(C)(=O)=O → CP(C)C(O)C=S(C)(=O)O: 63.5 ± 0.7, 47.1 ± 0.7
CC/C=C(/N)CBr → CC/[C-]=C(/[NH3+])CBr: 71.3 ± 0.5, 65.9 ± 0.5
COCC(C)(S)CC=O → COCC(C)(S)/C=C/O: 68.5 ± 0.6, 7.6 ± 0.6